Easiest reactions found, calculated (gas phase, electronic energies; reactants and products apart; ±0.8 kcal/mol)

{
  "reactant": "C=C=NC#CC.CC1C=C1P",
  "reactions_kcal_mol": [
    {
      "product": "C=C1N=C=C(C)[C@]2(P)[C@@H](C)[C@H]12",
      "barrier": 13.1,
      "reaction_energy": -57.8,
      "type": "[4+2] cycloaddition"
    },
    {
      "product": "C=C1N=C=C(C)[C@H]2[C@H](C)[C@@]12P",
      "barrier": 16.2,
      "reaction_energy": -57.2,
      "type": "[4+2] cycloaddition"
    }
  ]
}


{
  "reactant": "C/N=C(/F)C#N.N=CCC1=CN1",
  "reactions_kcal_mol": [
    {
      "product": "C/N=C(/F)C(=N)C1N=C1CC=N",
      "barrier": 5.6,
      "reaction_energy": -49.0,
      "type": "addition"
    },
    {
      "product": "C/N=C(/F)C(=N)C1(CC=N)C=N1",
      "barrier": 7.3,
      "reaction_energy": -45.3,
      "type": "addition"
    }
  ]
}


{
  "reactant": "C/C=C(\\F)C(C)(CC)C(N)N",
  "reactions_kcal_mol": [
    {
      "product": "CC/C(C)=C(\\F)CC.N=CN",
      "barrier": 46.5,
      "reaction_energy": 9.1
    },
    {
      "product": "CC[C@]1(C)[C@@H](N)N[C@]1(F)CC",
      "barrier": 76.9,
      "reaction_energy": -2.7
    },
    {
      "product": "CC[C@@]1(C)[C@@H](F)[C@H](C)N[C@H]1N",
      "barrier": 107.4,
      "reaction_energy": -9.9
    }
  ]
}